Computed reactant, transition state and product (electronic energies, gas phase; machine-learned potential, ±3 kJ/mol)

C=N[C@@H]1C[C@H]1OC → COC1C=NCC1 ([1,3] shift of a group)

16
reactant, positions in Å
C 2.108 1.244 -1.056
N 1.238 1.366 -0.142
C 0.700 0.192 0.474
C 0.877 -1.229 -0.029
C -0.434 -0.537 -0.184
O -1.485 -0.993 0.596
C -2.427 0.037 0.837
H 2.508 0.286 -1.391
H 2.490 2.143 -1.528
H 0.592 0.296 1.544
H 1.450 -1.421 -0.922
H 0.928 -1.994 0.731
H -0.707 -0.193 -1.179
H -3.197 -0.378 1.478
H -1.953 0.888 1.333
H -2.878 0.380 -0.097

16
transition state, 197 kJ/mol above the reactant
C 2.195 1.010 -0.718
N 1.396 1.437 0.244
C 0.457 0.694 0.717
C 0.790 -1.303 -0.570
C -0.242 -0.358 -0.157
O -1.278 -0.960 0.597
C -2.389 -0.101 0.752
H 2.642 0.030 -0.610
H 2.568 1.699 -1.461
H 0.119 0.822 1.740
H 1.016 -1.463 -1.610
H 1.255 -1.928 0.177
H -0.644 0.168 -1.032
H -3.113 -0.632 1.364
H -2.125 0.836 1.249
H -2.836 0.134 -0.218

16
product, -122 kJ/mol relative to the reactant
C 2.129 0.246 -0.503
N 1.700 1.156 0.573
C 0.444 1.025 0.726
C 0.970 -0.733 -0.730
C -0.235 0.014 -0.174
O -1.102 -0.869 0.507
C -2.381 -0.315 0.724
H 3.061 -0.236 -0.217
H 2.333 0.851 -1.388
H -0.089 1.620 1.459
H 0.847 -1.027 -1.769
H 1.104 -1.633 -0.129
H -0.796 0.533 -0.964
H -2.975 -1.070 1.228
H -2.338 0.580 1.350
H -2.858 -0.056 -0.226

Changing bonds at start, saddle and product (Å; atoms numbered as listed): C3–C4 1.52, 2.40, 2.34; C1–C4 2.95, 2.71, 1.53


N/C=N/C(=C\O)C(N)ON → NC/N=C(\C=O)C(N)ON ([1,5] hydrogen shift)

20
reactant, positions in Å
N 2.341 2.292 -0.169
C 1.495 1.303 -0.564
N 1.280 0.267 0.154
C 0.313 -0.639 -0.351
C 0.696 -1.700 -1.067
O 1.990 -1.967 -1.394
C -1.119 -0.454 0.045
N -1.493 0.928 -0.002
O -1.251 -1.047 1.353
N -2.638 -0.985 1.722
H 2.928 2.105 0.625
H 2.684 2.933 -0.857
H 0.988 1.485 -1.511
H 0.002 -2.442 -1.430
H 2.533 -1.321 -0.928
H -1.769 -1.007 -0.634
H -0.935 1.452 0.661
H -2.464 1.014 0.268
H -2.890 -1.957 1.871
H -2.628 -0.558 2.641

20
transition state, 171 kJ/mol above the reactant
N 2.844 1.757 -0.114
C 1.954 0.914 -0.823
N 0.733 0.760 -0.250
C -0.090 -0.197 -0.645
C 0.430 -1.326 -1.301
O 1.607 -1.328 -1.787
C -1.427 -0.287 0.037
N -2.013 1.004 0.155
O -1.164 -0.954 1.291
N -2.424 -1.155 1.947
H 2.856 1.542 0.871
H 3.780 1.724 -0.487
H 1.966 1.111 -1.898
H -0.085 -2.277 -1.163
H 2.193 -0.362 -1.133
H -2.101 -0.928 -0.533
H -1.369 1.637 0.611
H -2.871 0.945 0.685
H -2.452 -2.154 2.118
H -2.299 -0.721 2.856

20
product, 47 kJ/mol relative to the reactant
N 2.573 2.223 -0.555
C 2.084 0.880 -0.809
N 0.744 0.789 -0.264
C -0.009 -0.206 -0.494
C 0.326 -1.415 -1.319
O 1.411 -1.627 -1.805
C -1.371 -0.265 0.161
N -1.814 1.004 0.596
O -1.162 -1.256 1.191
N -2.441 -1.576 1.757
H 2.609 2.391 0.441
H 3.515 2.319 -0.911
H 2.088 0.704 -1.884
H -0.508 -2.123 -1.457
H 2.683 0.084 -0.353
H -2.112 -0.681 -0.528
H -1.083 1.500 1.087
H -2.648 0.921 1.157
H -2.492 -2.587 1.681
H -2.327 -1.377 2.744

Changing bonds at start, saddle and product (Å; atoms numbered as listed): O6–H15 0.96, 1.31, 2.58; C2–H15 2.84, 1.33, 1.10